Hydrogen shift: 6 computed examples (gas phase, no zero-point energy; closed-shell steps only)

reaction energy, barrier in kcal/mol
C[C@]1(F)NCC[C@H]1S>>C[C@]1(F)[NH2+]C[CH-][C@H]1S  72.5 ± 0.6  81.8 ± 0.6
Nc1ccc(C2CC=CCC2)cc1>>N=C1C=CC(C2CC=CCC2)=CC1  26.7 ± 0.9  81.7 ± 0.9
C1=CO[SiH2]C=N1>>C1=NCC=[O+][SiH-]1  39.8 ± 0.4  47.2 ± 0.5
O=C1SCC(O)N=C1Cl>>[O-]C1=C(Cl)NC(O)C=[S+]1  40.8 ± 2.1  64.6 ± 0.6
CN1C[C@H](OCN)[C@@H]1O>>C[NH+]1C[C-](OCN)C1O  59.2 ± 0.6  79.8 ± 0.6
CN1BC(=C=O)C1>>CN1[BH2-]C(C#[O+])=C1  15.0 ± 0.5  74.7 ± 0.5